Lowest calculated barriers found (gas phase, electronic energies; reactants and products apart)

From CC#CC(=S)CCO
1. CC#CC1(S)CCO1; activation energy 48.0 ± 0.6 kcal/mol, ΔE = +14.6 ± 0.6 kcal/mol
2. CC#C/C(S)=C/CO; activation energy 50.2 ± 0.6 kcal/mol, ΔE = +3.0 ± 0.6 kcal/mol
3. CC#CC(S)CC=O; activation energy 52.8 ± 0.6 kcal/mol, ΔE = -4.9 ± 0.6 kcal/mol
4. C=C=C=C(S)CCO; activation energy 54.6 ± 0.6 kcal/mol, ΔE = +12.7 ± 0.6 kcal/mol  ([1,5] hydrogen shift)
5. C/C=C1/OCCC1=S; activation energy 57.6 ± 0.6 kcal/mol, ΔE = -24.0 ± 0.6 kcal/mol
6. CC1OCCC2=C1S2; activation energy 75.1 ± 0.6 kcal/mol, ΔE = +19.8 ± 0.6 kcal/mol
7. CC=C=C1CCOS1; activation energy 76.5 ± 0.6 kcal/mol, ΔE = +5.1 ± 0.6 kcal/mol
8. C=O.CC#CC(C)=S; activation energy 91.9 ± 0.6 kcal/mol, ΔE = +18.4 ± 0.6 kcal/mol  (loss of formaldehyde)
From C=C(CO)NC.C=CSF
1. CN/C(=C\O)CC(C)SF; activation energy 29.2 ± 0.7 kcal/mol, ΔE = -28.1 ± 0.7 kcal/mol  (addition)
2. C/N=C(\CO)CC(C)SF; activation energy 31.3 ± 0.7 kcal/mol, ΔE = -30.3 ± 0.7 kcal/mol  (addition)
3. C=C(COCCSF)NC; activation energy 41.8 ± 0.7 kcal/mol, ΔE = -15.2 ± 0.7 kcal/mol  (addition)
From C=CC#CC1NCO1
1. C=CC#CC=N.C=O; activation energy 36.4 ± 0.6 kcal/mol, ΔE = -0.5 ± 0.6 kcal/mol  (retro-[2+2] cycloaddition)
2. C=CC#CC=O.C=N; activation energy 41.8 ± 0.6 kcal/mol, ΔE = -0.3 ± 0.6 kcal/mol  (retro-[2+2] cycloaddition)
3. C=C=C=C=COCN; activation energy 62.8 ± 0.6 kcal/mol, ΔE = +3.6 ± 0.6 kcal/mol
4. C1=[C-]C2OC[NH+]2CC=1; activation energy 63.1 ± 0.6 kcal/mol, ΔE = +59.4 ± 0.6 kcal/mol  (ring closure (ring of 6))
5. C1=C=CNCOCC=1; activation energy 70.0 ± 0.6 kcal/mol, ΔE = -2.9 ± 0.6 kcal/mol  ([1,5] shift of a group)
From COCC1CO1.[CH2-][S+](C)C
1. COCC([O-])CC[S+](C)C; activation energy 42.4 ± 0.8 kcal/mol, ΔE = -28.4 ± 0.7 kcal/mol
2. COCC1(C)CO1.CSC; activation energy 47.5 ± 0.7 kcal/mol, ΔE = -57.4 ± 0.7 kcal/mol
From C[C@@H]1CC[C@@H](F)N1N
1. CC1CC=CN1N.F; activation energy 38.7 ± 0.6 kcal/mol, ΔE = +19.1 ± 0.6 kcal/mol  (loss of hydrogen fluoride)
2. CC1C[CH-]C(F)[NH+]1N; activation energy 82.4 ± 0.6 kcal/mol, ΔE = +75.6 ± 0.6 kcal/mol  (hydrogen shift)
From CCC(C)(C)C(C)(C=N)OC
1. C=O.CCC(C)(C)/C(C)=C/N; activation energy 55.0 ± 0.8 kcal/mol, ΔE = +8.7 ± 0.8 kcal/mol  (loss of formaldehyde)
2. CCC(C)(C)C(C)=C=N.CO; activation energy 81.4 ± 0.8 kcal/mol, ΔE = +18.3 ± 0.8 kcal/mol  (loss of methanol)
From BP1CC1=O.FC1CON1
1. O=C1CP2[BH2-][NH+]2C(F)CO1; activation energy 17.7 ± 2.1 kcal/mol, ΔE = -115.8 ± 0.8 kcal/mol
2. BP1CC(=O)ONC(F)C1; activation energy 23.2 ± 0.7 kcal/mol, ΔE = -78.0 ± 0.7 kcal/mol
From C#CC(S)(OC)C(=C)CBr
1. C#CC(=S)C(=C)CBr.CO; activation energy 36.2 ± 0.7 kcal/mol, ΔE = +7.2 ± 0.7 kcal/mol  (loss of methanol)
2. C=C=C(S)C(=C)CBr.C=O; activation energy 47.6 ± 0.7 kcal/mol, ΔE = +2.5 ± 0.7 kcal/mol  (loss of formaldehyde)
3. C#C[C@@]1(OC)S[C@]1(C)CBr; activation energy 50.9 ± 0.7 kcal/mol, ΔE = -11.0 ± 0.7 kcal/mol
4. C#C.C=C(CBr)C(=S)OC; activation energy 67.5 ± 0.7 kcal/mol, ΔE = +3.4 ± 0.7 kcal/mol  (loss of acetylene)
5. C#CCBr.C=C=C(S)OC; activation energy 72.9 ± 0.7 kcal/mol, ΔE = +35.8 ± 0.7 kcal/mol